Isomers, calculated energies in kJ/mol (electronic energies, gas phase; best shapes found; from a machine-learned potential)

| isomer | energy |
|---|---|
| C=C(O)c1c[nH]cn1 | 0 |
| C=C(O)C1=NCN=C1 | 61 ± 2 |
| C=C(O)C1=NC=NC1 | 76 ± 2 |
| C=C([O-])C1=[N+]=CNC1 | 202 ± 9 |
| [CH]/N=C(\C=N)C(=C)O | 280 ± 2 |
| O=C1CC2NC=C1N2 | 284 ± 2 |